Easiest reactions found, calculated (electronic energies, gas phase; relative to separate molecules; products apart, ions in contact; closed-shell steps only)

# CC/[NH+]=C(/C)OC(C)(C)C
1. CC/[NH+]=C(/C)OCC(C)C; barrier 42.0 ± 0.7 kcal/mol, ΔE = 3.8 ± 0.7 kcal/mol
2. C.C=C(NCC)[O+]=C(C)C; barrier 89.8 ± 0.7 kcal/mol, ΔE = 51.5 ± 0.7 kcal/mol  (loss of methane)

* * *

# FC(F)=C=C=S.O=C1N[SiH2]1
1. FC(F)(C=C=S)OC1=N[SiH2]1; barrier 9.9 ± 0.7 kcal/mol, ΔE = -22.8 ± 0.7 kcal/mol  (addition)
2. FC(F)=CC(=S)OC1=N[SiH2]1; barrier 23.0 ± 0.7 kcal/mol, ΔE = -18.1 ± 0.7 kcal/mol  (addition)

* * *

# CP(C)[C@@H]1[C@H]2[C@H](C(N)=O)[C@H]21
1. CP(C)[C@@H]1[C@H]2[C@H](C(=N)O)[C@H]21; barrier 45.5 ± 0.7 kcal/mol, ΔE = 10.9 ± 0.7 kcal/mol  ([1,3] hydrogen shift)
2. CP(C)/C=C/C=C/C(N)=O; barrier 52.8 ± 2.1 kcal/mol, ΔE = -29.5 ± 0.7 kcal/mol
3. CP(C)[C@@H]1[C@H]2C[C@H]21.N=C=O; barrier 84.0 ± 0.7 kcal/mol, ΔE = 17.0 ± 0.7 kcal/mol  (loss of isocyanic acid)

* * *

# COC(Cl)C#N
1. COC1N=C1Cl; barrier 59.5 ± 0.4 kcal/mol, ΔE = 33.8 ± 0.4 kcal/mol
2. COC=C=NCl; barrier 67.4 ± 2.0 kcal/mol, ΔE = 48.7 ± 0.4 kcal/mol  ([1,3] shift of a group)
3. C=O.N=C=CCl; barrier 68.0 ± 0.4 kcal/mol, ΔE = 36.6 ± 0.4 kcal/mol  (loss of formaldehyde)
4. CCl.N#CC=O; barrier 77.2 ± 0.5 kcal/mol, ΔE = 8.8 ± 0.4 kcal/mol  (loss of chloromethane)
5. ClC1[C]NCO1; barrier 82.4 ± 0.5 kcal/mol, ΔE = 27.4 ± 0.4 kcal/mol
6. C.N#CC(=O)Cl; barrier 94.7 ± 2.0 kcal/mol, ΔE = -0.8 ± 0.4 kcal/mol  (loss of methane)
7. CC(C#N)OCl; barrier 101.2 ± 0.5 kcal/mol, ΔE = 28.0 ± 0.4 kcal/mol

* * *

# O=C(/N=C1/NP1)SC#CF
1. N=c1nc(SC#CF)o[pH]1; barrier 10.2 ± 0.7 kcal/mol, ΔE = -24.1 ± 0.7 kcal/mol  ([1,5] shift of a group)
2. O/C(=N\C1=PN1)SC#CF; barrier 39.0 ± 0.7 kcal/mol, ΔE = 18.8 ± 0.7 kcal/mol  ([1,5] hydrogen shift)
3. FC#CS.O=C=NC1=PN1; barrier 47.7 ± 0.7 kcal/mol, ΔE = 29.5 ± 0.7 kcal/mol

* * *

# C=CC(=O)[C@]1(C)C[C@@H]1C
1. C=CC/C(C)=C(\O)C=C; barrier 35.2 ± 0.4 kcal/mol, ΔE = 5.1 ± 0.4 kcal/mol
2. C=CC(=O)C(C)(C)C=C; barrier 81.5 ± 2.0 kcal/mol, ΔE = -3.1 ± 0.4 kcal/mol